Computed reactions, easiest found (gas phase, no zero-point energy; products apart; closed-shell steps only)

{
  "reactant": "CCS[C@@H]1CCN[C@@H]1C",
  "reactions_kcal_mol": [
    {
      "product": "CCS[C-]1CC[NH2+]C1C",
      "barrier": 71.1,
      "reaction_energy": 58.1,
      "error": 0.7,
      "type": "hydrogen shift"
    },
    {
      "product": "C/C=N/CC[CH-][SH+]CC",
      "barrier": 73.1,
      "reaction_energy": 67.3,
      "error": 0.6
    },
    {
      "product": "C.CCSC1C=NCC1",
      "barrier": 83.2,
      "reaction_energy": 11.7,
      "error": 2.1,
      "type": "loss of methane"
    },
    {
      "product": "C=N[C@H](C)[C@@H](C)SCC",
      "barrier": 111.8,
      "reaction_energy": 11.1,
      "error": 0.7
    }
  ]
}